Isomers, calculated energies in kcal/mol (gas phase, electronic energies; best shapes found; machine-learned potential)

C[C@@H]1C[Si@H](F)C[C@H]1C=O  0.0
C[C@@H]1C[SiH2][C@H](F)[C@H]1C=O  60.2 ± 0.6
C[C@@H]1C[SiH2][C@H](F)/C1=C/O  66.4 ± 0.6
C=CC[SiH2]C(F)/C=C/O  83.4 ± 0.6
C[C@@H]1C[SiH-][C@H](F)[C@H]1C=[OH+]  123.0 ± 2.1

CC1(F)C=CNCC1  0.0
C=CC(C)(F)CC=N  17.7 ± 0.6
C=N/C=C\C(C)(C)F  20.6 ± 0.6
CC1(F)C=C[NH2+]C[CH-]1  71.9 ± 0.6